Isomers, calculated energies in kcal/mol (electronic energies, gas phase; best shapes found; ±0.6 kcal/mol)

O=C(Cl)C1=C[N+](=P)[C-](F)C1 < O=C(Cl)C1=CC(F)N(P)[C]1 < O=C(Cl)C1[C]N(P)C(F)=C1 < O=C(Cl)C1=[C-][N+](P)=C(F)C1 < O/C(Cl)=C1/[C]N(P)C(F)=C1
0.0, 20.7, 24.3, 28.3, 29.3

C=C=C(C)C1CCC1=C < C=C=C(C)[C@]12CC[C@H]1C2 < C#C[C@]1(C)[C@H]2CC[C@]21C
0.0, 6.0, 6.9

CC1(CF)CCSN1 < FCC1CCSNC1 < C=C(F)CCCSN < C=C(CF)CCSN
0.0, 0.7, 11.2, 15.5

C=C/C=C\N=N\C < C=C/C=C\NN=C < C=NNC1C=CC1
0.0, 1.2, 15.4

CC1(CBr)C=CNCO1 < CC1(Br)C=CNCOC1 < C=N/C=C\C(C)(O)CBr
0.0, 3.4, 9.5

C=C1CCc2c[nH]nc21 < C=C1CCC2C=NN=C12 < CC1=C2N=NCC2=CC1 < C=C1CC=C2CNN=C12 < C=C1CCC2=C1N=NC2
0.0, 23.1, 24.1, 24.3, 24.6